Loss of hydrogen sulfide, calculated barrier and reaction energy (electronic energies, gas phase; products apart; closed-shell steps only; machine-learned potential, ±0.5 kcal/mol)

barrier, reaction energy in kcal/mol
C[C@H]1C[C@H](S)O[C@@H](CCl)O1 → C[C@H]1C=CO[C@@H](CCl)O1.S: 61, 20
C[C@H]1O[C@]1(S)NN → CC1O/C1=N/N.S: 53, 22
C/C=C/CS → C=CC=C.S: 69, 20
OC/C=C/CS → C=C/C=C/O.S: 70, 13
O[C@H](S)[C@@]1(CCl)C[C@H]1Cl → O=C[C@@]1(CCl)C[C@H]1Cl.S: 46, 10
CC/C=C/CS → C=C/C=C/C.S: 68, 17